Loss of formaldehyde: 6 computed examples (electronic energies, gas phase; products apart; closed-shell steps only)

(reaction energy, barrier; kJ/mol)
- CCO/C=C/OCO → C=O.CCOCC=O: 27 ± 1, 155 ± 1
- CCO/C=C/OCO → C=O.CCO/C=C/O: 61 ± 1, 206 ± 1
- NOCN1CO1 → C=O.N=CON: -156 ± 2, 206 ± 2
- C=C(CCCS)OCO → C=C(O)CCCS.C=O: 63 ± 3, 211 ± 3
- C[C@H](S)[C@]1(C=O)CC[C@@H]1O → C=O.CC(S)C1=C(O)CC1: 113 ± 3, 296 ± 3
- C=C(OC)C(=O)NC → C=C=C(O)NC.C=O: 243 ± 2, 386 ± 3